Calculated start, saddle point and product (gas phase, electronic energies; ±3 kJ/mol)

BC(=O)N1C(=C)OC1=O → BC(=O)N=C=O.C=C=O (retro-[2+2] cycloaddition)

Start (Å)
B -1.329 0.115 -2.105
C -0.996 0.363 -0.586
O -1.838 0.970 0.050
N 0.173 -0.078 -0.002
C 0.794 -0.043 1.262
C 0.530 0.421 2.465
O 1.906 -0.742 0.760
C 1.289 -0.772 -0.485
O 1.625 -1.224 -1.522
H -1.963 -0.840 -2.394
H -1.045 0.956 -2.888
H -0.398 0.937 2.636
H 1.245 0.279 3.258

Saddle point (Å), 175 kJ/mol above the start
B -1.458 0.191 -2.085
C -0.962 0.332 -0.603
O -1.759 0.924 0.086
N 0.256 -0.135 -0.031
C 1.173 -0.183 1.446
C 0.552 0.421 2.451
O 2.160 -0.802 1.038
C 1.105 -0.770 -0.755
O 1.654 -1.292 -1.612
H -2.143 -0.732 -2.362
H -1.224 1.072 -2.839
H -0.413 0.871 2.308
H 1.050 0.442 3.407

Product (Å), 33 kJ/mol from the start
B -1.801 0.354 -2.133
C -1.015 0.310 -0.781
O -1.597 0.857 0.128
N 0.241 -0.283 -0.565
C 1.686 -0.255 2.109
C 0.719 0.406 2.698
O 2.542 -0.841 1.583
C 0.997 -0.876 -1.317
O 1.792 -1.453 -1.930
H -2.587 -0.502 -2.360
H -1.654 1.291 -2.844
H -0.150 0.675 2.118
H 0.818 0.661 3.739

Bond lengths, start to saddle to product (Å; atoms in order): N4–C5 1.41, 1.74, 3.04; O7–C8 1.39, 2.08, 3.29